Loss of formaldehyde: 10 computed examples (gas phase, no zero-point energy; products apart; closed-shell steps only; from a machine-learned potential, ±0.6 kcal/mol)

(barrier, reaction energy; kcal/mol)
BN/C=C(/O)COC | BNCC(=C)O.C=O | 54 | 9
C=C([SiH3])COC | C=C(C)[SiH3].C=O | 48 | 8
CC(S)CCCO | C=O.CCC(C)S | 94 | 18
O=C1CCC1CCO | C=O.CC1CCC1=O | 98 | 21
C=NC(O)(CO)CCO | C/N=C(\O)CCO.C=O | 48 | 10
CC(O)C(C)(C)CO | C=O.CC(C)C(C)O | 94 | 21
C/C=C(/N)N(C)CO | C/C=C(/N)NC.C=O | 45 | 17
C/C=C(/OC)C(=S)C(=S)ON | C=O.CC=C=C(S)C(=S)ON | 51 | 23
COC(C)C(=O)OC#N | C/C=C(/O)OC#N.C=O | 67 | 32
CC[Si@@H](O)[C@@H](C)CO | C=O.CC[SiH](O)CC | 89 | 19